Calculated reactions (gas phase, electronic energies; ±2 kJ/mol)

reactant: C=CN(CBr)C(N)=S
product: C=CN(CBr)C(=N)S
barrier: 163 kJ/mol

reactant: C=CN(CBr)C(N)=S
product: C/C=[N+](/CBr)C(=N)[S-]
barrier: 183 kJ/mol

reactant: C=CN(CBr)C(N)=S
product: C=C[NH+](CBr)C(=N)[S-]
barrier: 220 kJ/mol

reactant: C=CN(CBr)C(N)=S
product: C/C=N\CBr.N=C=S
barrier: 275 kJ/mol

reactant: C=CN(CBr)C(N)=S
product: C#C.N/C(S)=N\CBr
barrier: 298 kJ/mol